Reactions found by calculation (electronic energies, gas phase; relative to separate molecules; from a machine-learned potential)

reactant: CO[CH:4]=[CH2:3].O=C=CC([CH3:1])=[CH2:2]
product: CO[CH:4]([CH2:2]C(C=C=O)=[CH2:1])[CH3:3]
bonds: broken C1-H5; formed C2-C4, H5-C3
barrier: 39.9 ± 0.4 kcal/mol
reaction energy: -20.8 ± 0.4 kcal/mol

reactant: CC([NH:1]C=C=O)=[O:2].CO[CH:4]=[CH2:3]
product: CO[CH:4]([O:2]/C(C)=[N:1]\C=C=O)[CH3:3]
bonds: broken N1-H5; formed O2-C4, H5-C3
barrier: 33.8 ± 0.8 kcal/mol
reaction energy: -6.4 ± 0.8 kcal/mol

reactant: CC(=O)N[CH:1]=C=[O:2].CO[CH:4]=[CH2:3]
product: CO[CH2:4][CH2:3][O:2]C#[C:1]NC(C)=O
bonds: broken C1-H5; formed O2-C3, H5-C4
barrier: 53.6 ± 0.8 kcal/mol
reaction energy: +20.9 ± 0.8 kcal/mol

reactant: CO[CH:4]=[CH2:3].N#CC[CH:1]=[C:2]=O
product: CO[C@H:4]1[C@H:1](CC#N)[C:2](=O)[CH2:3]1
bonds: formed C1-C4, C2-C3
barrier: 17.7 ± 0.7 kcal/mol
reaction energy: -27.6 ± 0.7 kcal/mol

reactant: COC=[CH2:3].N#CC[CH:1]=[C:2]=O
product: CO/C=[CH:3]/[C:2](=O)[CH2:1]CC#N
bonds: broken C3-H4; formed C1-H4, C2-C3
barrier: 46.6 ± 0.7 kcal/mol
reaction energy: -35.8 ± 0.7 kcal/mol

reactant: CO[CH:4]=[CH2:3].N#CC[CH:1]=C=[O:2]
product: CO[CH2:4][CH2:3][O:2]C#[C:1]CC#N
bonds: broken C1-H5; formed O2-C3, H5-C4
barrier: 55.6 ± 0.7 kcal/mol
reaction energy: +19.4 ± 0.7 kcal/mol

reactant: COC=[CH2:3].O=C=CC[C:1]#[N:2]
product: CO/C=[CH:3]/[C:1](CC=C=O)=[NH:2]
bonds: broken C3-H4; formed C1-C3, N2-H4
barrier: 82.7 ± 0.8 kcal/mol
reaction energy: -10.5 ± 0.7 kcal/mol

reactant: CO[CH:4]=[CH2:3].O=[C:2]=[CH:1]O
product: CO[C@H:4]1[C@@H:1](O)[C:2](=O)[CH2:3]1
bonds: formed C1-C4, C2-C3
barrier: 8.0 ± 0.3 kcal/mol
reaction energy: -36.4 ± 0.3 kcal/mol

reactant: CO[CH:4]=[CH2:3].O=[C:1]=C[OH:2]
product: CO[CH:4]([C:1](=O)C=[O:2])[CH3:3]
bonds: broken O2-H5; formed C1-C4, H5-C3
barrier: 19.3 ± 0.4 kcal/mol
reaction energy: -44.2 ± 0.3 kcal/mol

reactant: CO[CH:3]=[CH2:2].O=C=C[OH:1]
product: CO[CH:3]([O:1]C=C=O)[CH3:2]
bonds: broken O1-H4; formed O1-C3, H4-C2
barrier: 36.0 ± 0.3 kcal/mol
reaction energy: -24.7 ± 0.3 kcal/mol

reactant: CO[CH:4]=[CH2:3].O=[C:1]=C[CH2:2]F
product: CO[CH2:4][CH2:3][C:1](=O)/C=[CH:2]\F
bonds: broken C2-H5; formed C1-C3, H5-C4
barrier: 34.0 ± 0.6 kcal/mol
reaction energy: -24.6 ± 0.6 kcal/mol

reactant: CO[CH:4]=[CH2:3].FC[CH:1]=C=[O:2]
product: CO[CH:4]([O:2]C#[C:1]CF)[CH3:3]
bonds: broken C1-H5; formed O2-C4, H5-C3
barrier: 38.7 ± 0.6 kcal/mol
reaction energy: +10.2 ± 0.6 kcal/mol

reactant: CO[CH:4]=[CH2:3].O=[C:1]=C[CH2:2]F
product: CO[CH:4]([C:1](=O)/C=[CH:2]/F)[CH3:3]
bonds: broken C2-H5; formed C1-C4, H5-C3
barrier: 42.6 ± 0.6 kcal/mol
reaction energy: -27.6 ± 0.6 kcal/mol

reactant: CO[CH:4]=[CH2:3].O=[C:1]=C[CH2:2]F
product: CO[CH:4]([C:1](=O)/C=[CH:2]\F)[CH3:3]
bonds: broken C2-H5; formed C1-C4, H5-C3
barrier: 42.8 ± 0.6 kcal/mol
reaction energy: -24.7 ± 0.6 kcal/mol

reactant: CO[CH:4]=[CH2:3].FC[CH:1]=C=[O:2]
product: CO[CH2:4][CH2:3][O:2]C#[C:1]CF
bonds: broken C1-H5; formed O2-C3, H5-C4
barrier: 54.1 ± 0.6 kcal/mol
reaction energy: +21.3 ± 0.6 kcal/mol

reactant: CO[CH:4]=[CH2:3].NC[CH:1]=[C:2]=O
product: CO[C@H:4]1[C@H:1](CN)[C:2](=O)[CH2:3]1
bonds: formed C1-C4, C2-C3
barrier: 23.4 ± 0.6 kcal/mol
reaction energy: -25.2 ± 0.6 kcal/mol

reactant: CO[CH:4]=[CH2:3].NC[CH:1]=C=[O:2]
product: CO[CH:4]([O:2]C#[C:1]CN)[CH3:3]
bonds: broken C1-H5; formed O2-C4, H5-C3
barrier: 43.2 ± 0.7 kcal/mol
reaction energy: +8.9 ± 0.6 kcal/mol

reactant: CO[CH:3]=[CH2:2].O=C=CC[NH2:1]
product: CO[CH:3]([NH:1]CC=C=O)[CH3:2]
bonds: broken N1-H4; formed N1-C3, H4-C2
barrier: 54.4 ± 0.7 kcal/mol
reaction energy: -20.6 ± 0.6 kcal/mol